Isomers, calculated energies in kJ/mol (gas phase, electronic energies; best shapes found; machine-learned potential, ±2 kJ/mol)

CN[C@@H](F)[C@@H](C)C=N  0
CNC(F)/C(C)=C\N  3
C[C@H]1[C@@H](N)N(C)[C@H]1F  25